Isomers, calculated energies in kcal/mol (electronic energies, gas phase; best shapes found; from a machine-learned potential)

| isomer | energy |
|---|---|
| CC(=O)CCOC(=S)Cc1ccncc1 | 0.0 |
| C/C(O)=C/COC(=S)Cc1ccncc1 | 11.3 ± 1.1 |
| CC(=O)CCO/C(S)=C/c1ccncc1 | 14.2 ± 1.1 |
| CC(=O)C[C@@H]1OC(=S)CC2=C[C@@H]1N=CC2 | 52.5 ± 1.1 |

| isomer | energy |
|---|---|
| S=C(CS)OCC1CC1 | 0.0 |
| SC1(OCC2CC2)CS1 | 14.2 ± 0.6 |
| S/C=C(\S)OCC1CC1 | 14.6 ± 0.6 |

| isomer | energy |
|---|---|
| C/C=N/C(C)(C)C=O | 0.0 |
| C=CNC(C)(C)C=O | 4.7 ± 0.6 |
| C=CN1C(O)C1(C)C | 22.2 ± 0.6 |

| isomer | energy |
|---|---|
| FCC1OCSS1 | 0.0 |
| FCC(=S)OCS | 5.4 ± 0.5 |
| FCC1(S)OCS1 | 18.4 ± 0.5 |
| F/C=C(/S)OCS | 23.7 ± 0.5 |

| isomer | energy |
|---|---|
| O=[N+]([O-])COC(=S)CC(F)(F)F | 0.0 |
| O=NCOC(CC(F)(F)F)=S=O | 14.7 ± 0.8 |
| [O-]/[N+](O)=C\OC(=S)CC(F)(F)F | 17.9 ± 0.8 |
| FC(F)(F)CC12OCN(OS1)O2 | 18.8 ± 0.8 |

| isomer | energy |
|---|---|
| NCCC(=S)OCON=O | 0.0 |
| NCCC(=S)OC[N+](=O)[O-] | 1.2 ± 0.7 |
| NCCC(=S)O/C=[N+](\[O-])O | 18.3 ± 0.7 |
| NCCC(OCN=O)=S=O | 19.0 ± 0.7 |
| NCCC12OCN(OS1)O2 | 21.4 ± 0.7 |